Calculated reaction energies (gas phase, electronic energies; relative to separate molecules; closed-shell steps only; ±3 kJ/mol)

From CC[C@H]1NCO[C@H]1C=O

| product | reaction energy (kJ/mol) | kind |
|---|---|---|
| CCC1NCOC=CO1 | +30 | [1,3] shift of a group |
| C=N[C@H](CC)[C@@H](O)C=O | +18 |  |

* * *

From CC1=CC12CS2.OCCC(S)Br

| product | reaction energy (kJ/mol) | kind |
|---|---|---|
| C/C(CSC(Br)CCO)=C1/CS1 | -217 |  |
| C[C@]1(S[C@H](Br)CCO)C[C@@]12CS2 | -183 | addition |

* * *

From C/C(=C/N)SN.CN1BC1

| product | reaction energy (kJ/mol) | kind |
|---|---|---|
| C/C(=C/N)S[NH2+][BH-]1CN1C | -91 | addition |
| C[C@H](SN)[C@@H](N)B1CN1C | -97 | addition |
| C/C(SN)=C(/N)[BH-]=[N+](C)C | -212 |  |

* * *

From BC1OC1=O.NC1=CCSN1

| product | reaction energy (kJ/mol) | kind |
|---|---|---|
| B[C@H]1O[C@]1(O)[C@@H]1CSNC1=N | -88 | addition |